Calculated reactions, lowest barriers found (gas phase, electronic energies; reactants and products apart; closed-shell steps only; machine-learned potential)

reaction, barrier, reaction energy (kJ/mol)
CC/C=C\Br.N/C(O)=C/SP>>CC[C@H](CBr)[C@@H](SP)C(=N)O,144 ± 3,-132 ± 3
CC/C=C\Br.N/C(O)=C/SP>>CC[C@H]([C@@H](P)Br)[C@@H](S)C(N)=O,183 ± 3,-130 ± 3
CC/C=C\Br.N/C(O)=C/SP>>CCC(CBr)O/C(N)=C\SP,217 ± 3,-49 ± 3
C=C=C1C#[N+]C[N-]1>>[C-]#[N+]CN=C=C=C,13 ± 9,-144 ± 9
C=C=C1C#[N+]C[N-]1>>C=C=C(C#N)N=C,38 ± 9,-263 ± 9
C=CC(CNN)(CON)N=N>>C/C=C(/CNN)CON.N#N,43 ± 3,-236 ± 3
C=CC(CNN)(CON)N=N>>C[C@H]1NOC[C@@]1(CNN)N=N,245 ± 3,-65 ± 3
O=C=C1CC(=S)C=N1>>O=C=C1C=C(S)C=N1,237 ± 2,-28 ± 2
O=C=C1CC(=S)C=N1>>O=C=C1CC(S)=C=N1,314 ± 2,286 ± 9
O=C=C1CC(=S)C=N1>>O=CC1=CC(=S)C=N1,349 ± 9,5 ± 2
O=C=C1CC(=S)C=N1>>[C-]#[N+]C(=C=O)CC=S,355 ± 2,132 ± 2
C=NC(C)c1ccc(C)o1>>C#N.C/C=C1/CC=C(C)O1,212 ± 3,68 ± 3
C=NC(C)c1ccc(C)o1>>[CH2-]/[NH+]=C(/C)c1ccc(C)o1,275 ± 3,95 ± 3
C=NC(C)c1ccc(C)o1>>CC1=C[C@H]2CN=C(C)[C@H]2O1,300 ± 3,-43 ± 3
C=NC(C)c1ccc(C)o1>>C=N/C(C)=C\C=C/C(C)=O,330 ± 3,42 ± 3
CCSC(N)(Br)N=N>>CC=S.N/N=C(\N)Br,148 ± 2,44 ± 2
C=C[SiH2]N.O/C=N\C1CN1>>N[SiH2]CCN(C=O)C1CN1,174 ± 3,-114 ± 3
C=C[SiH2]N.O/C=N\C1CN1>>N[SiH2]CCC(O)/N=C1/CN1,175 ± 3,-46 ± 3
C=C[C@H]1C[C@H](CS)[C@@H](Br)C1>>Br.C=CC1CC=C(CS)C1,225 ± 3,81 ± 3
C=C[C@H]1C[C@H](CS)[C@@H](Br)C1>>Br.C=C[C@@H]1C=C[C@@H](CS)C1,231 ± 3,87 ± 3
C=C[C@H]1C[C@H](CS)[C@@H](Br)C1>>C=C[C@H]1CC(=C)[C@@H](Br)C1.S,310 ± 3,87 ± 3
C=C[C@H]1C[C@H](CS)[C@@H](Br)C1>>C=C[C@H]1CC[C@@H](Br)C1.C=S,348 ± 3,121 ± 3
C=C[C@H]1C[C@H](CS)[C@@H](Br)C1>>C=C[C@@H](C)C[C@H](Br)/C=C\S,528 ± 3,66 ± 3